Computed reactions, easiest found (electronic energies, gas phase; reactants and products apart; closed-shell steps only)

product, barrier, reaction energy (eV)

Reactions of C[C@H]1C[C@@H](N)CC(=O)C1=S
C=C(O)C(=S)C(C)CC=N	1.93 ± 0.03	0.78 ± 0.03
C=C(N)CC(C)C(S)=C=O	2.60 ± 0.03	0.88 ± 0.03
C[C@H]1C[C@@H]2C[C@@](O)(N2)C1=S	2.66 ± 0.03	0.61 ± 0.03
C/C=C/C(N)CC(=O)C=S	2.90 ± 0.03	1.00 ± 0.03
C[C@H]1[CH-][C@@H]([NH3+])CC(=O)C1=S	3.18 ± 0.03	3.12 ± 0.03
CC(C)C(=S)C(=O)CC=N	4.61 ± 0.03	0.61 ± 0.03

---

Reactions of FC1=NOCC1Br
Br.Fc1ccon1	1.98 ± 0.09	-0.13 ± 0.02
N=C(F)C(Br)C=O	2.43 ± 0.09	-1.47 ± 0.02
FC1=NOC(Br)C1	2.66 ± 0.02	-0.18 ± 0.02
C/C(Br)=C(/F)N=O	3.54 ± 0.02	0.88 ± 0.02
C=C(Br)C(F)N=O	3.97 ± 0.02	1.12 ± 0.02

---

Reactions of Sc1cs[nH][nH][nH]1
N=NN/C(S)=C\S	1.44 ± 0.02	-0.35 ± 0.02
N=NNC(S)C=S	1.99 ± 0.02	-0.17 ± 0.02
S=C1CSNNN1	2.24 ± 0.02	-0.54 ± 0.02

---

Reactions of C=CC(N)(OOC)OC(C)=O
C=CC(=N)OC(C)=O.COO	2.09 ± 0.03	0.71 ± 0.03

---

Reactions of CCC(=S)BO.NCC(O)S
CC[C@](S)(BO)S[C@H](O)CN	1.19 ± 0.03	-0.72 ± 0.03

---

Reactions of C=C(C)SCC(C)(C)O
CC1(C)CSC(C)(C)O1	2.29 ± 0.03	-0.62 ± 0.03
C=C(C)SC=C(C)C.O	2.92 ± 0.03	0.57 ± 0.03
C=C(C)CSC(=C)C.O	3.11 ± 0.03	0.72 ± 0.03
C.C=C(C)SCC(C)=O	3.87 ± 0.03	0.32 ± 0.03